Addition, calculated (electronic energies, gas phase; relative to separate molecules; closed-shell steps only; ±4 kJ/mol)

(reaction energy; kJ/mol)
- CB1CC1C=O.O=C1C=NC1F → CB1C/C1=C/O[C@@H]1N[C@@H](F)C1=O: -18
- NC(=O)CO.NN1[SiH2]C1=O → N/C(=C/O)OC1(O)[SiH2]N1N: 113
- C/C=C\C=N\O.C=C1O[C@@H]2S[C@H]12 → C=C[C@@H](/C=N/O)[C@@]1(C)O[C@@H]2S[C@@H]21: -101
- C=C=CC#CF.CC(=O)C(=O)P → C=C=C/C(=C\F)OC(=C)C(=O)P: -148
- CC(N)N(N)O.N=CC1(O)CC1 → C[C@@H](N[C@@H](N)C1(O)CC1)N(N)O: -49
- C=C(Cl)SCS.N#CC1CSC1 → SCSC(Cl)CN=C=C1CSC1: 32